Computed reactant, transition state and product (gas phase, no zero-point energy; ±4 kJ/mol)

CN(C)[C@@H]1[C@H]2SC[C@@H]1S2 → CN(C)[C@@H]1C=[S+]C[C@@H]1[S-] (ring opening)

Reactant (Å):
C 0.478 -1.133 -1.724
N 0.051 0.143 -1.176
C -1.178 0.567 -1.824
C -0.132 0.027 0.250
C 1.181 -0.022 1.064
C 0.732 -0.326 2.492
S -0.742 0.755 2.698
C -0.447 1.340 1.000
S 1.328 1.812 0.934
H 0.662 -1.024 -2.791
H -0.280 -1.921 -1.581
H 1.403 -1.458 -1.252
H -1.451 1.569 -1.499
H -2.020 -0.113 -1.615
H -1.021 0.595 -2.900
H -0.839 -0.784 0.500
H 2.026 -0.607 0.713
H 1.488 -0.078 3.231
H 0.435 -1.370 2.593
H -1.198 2.044 0.662

Transition state (Å), 165 kJ/mol above it:
C -0.504 -1.286 -1.844
N 0.108 -0.148 -1.178
C -0.459 1.090 -1.692
C 0.082 -0.291 0.264
C 1.334 0.198 1.032
C 0.961 -0.034 2.512
S -0.816 0.340 2.679
C -1.030 0.362 1.017
S 1.698 1.911 0.727
H -0.369 -1.180 -2.919
H -1.583 -1.370 -1.645
H -0.019 -2.209 -1.531
H -0.076 1.933 -1.123
H -1.560 1.093 -1.655
H -0.163 1.205 -2.734
H 0.027 -1.371 0.469
H 2.208 -0.417 0.807
H 1.504 0.613 3.199
H 1.118 -1.078 2.784
H -1.985 0.655 0.605

Product (Å), at 153 kJ/mol:
C -0.546 -1.260 -1.902
N 0.054 -0.164 -1.168
C -0.471 1.125 -1.583
C 0.071 -0.364 0.248
C 1.379 0.240 1.033
C 0.952 0.022 2.499
S -0.780 0.520 2.591
C -1.099 0.097 1.010
S 1.849 1.889 0.713
H -0.417 -1.084 -2.969
H -1.623 -1.370 -1.703
H -0.049 -2.194 -1.645
H -0.073 1.900 -0.925
H -1.569 1.163 -1.573
H -0.138 1.334 -2.599
H 0.233 -1.428 0.448
H 2.178 -0.451 0.765
H 1.517 0.640 3.194
H 1.033 -1.030 2.779
H -2.025 0.430 0.564

Changing bonds at start, saddle and product (Å; atoms numbered as listed): C8-S9 1.84, 3.15, 3.46


O=C(OCO)OCc1ccc(Cl)cc1 → C=O.O=C(O)OCc1ccc(Cl)cc1 (loss of formaldehyde)

Reactant (Å):
C 0.474 0.410 0.673
O -0.847 -0.110 0.428
C -1.686 0.035 1.446
O -1.430 0.571 2.499
O -2.854 -0.508 1.120
C -3.860 -0.341 2.139
C 1.269 0.244 -0.584
C 2.021 1.304 -1.080
C 2.788 1.156 -2.231
C 2.785 -0.065 -2.890
Cl 3.722 -0.257 -4.330
C 2.037 -1.135 -2.414
C 1.285 -0.976 -1.259
O -3.580 -1.058 3.280
H 0.909 -0.145 1.504
H 0.401 1.455 0.963
H -3.953 0.727 2.332
H -4.757 -0.747 1.692
H 2.009 2.257 -0.570
H 3.371 1.977 -2.621
H 2.047 -2.076 -2.945
H 0.692 -1.801 -0.888
H -2.857 -0.604 3.724

Transition state (Å), 100 kJ/mol above it:
C 0.420 0.308 0.671
O -0.938 -0.003 0.281
C -1.837 -0.037 1.248
O -1.466 0.266 2.434
O -2.998 -0.365 0.914
C -4.122 -0.290 2.359
C 1.274 0.187 -0.552
C 2.023 1.267 -1.002
C 2.839 1.152 -2.124
C 2.886 -0.058 -2.798
Cl 3.891 -0.215 -4.197
C 2.138 -1.151 -2.371
C 1.338 -1.022 -1.245
O -3.444 -0.607 3.381
H 0.723 -0.394 1.446
H 0.454 1.314 1.080
H -4.352 0.759 2.163
H -4.845 -1.004 1.971
H 1.975 2.211 -0.475
H 3.424 1.989 -2.474
H 2.189 -2.081 -2.914
H 0.750 -1.865 -0.909
H -2.337 -0.049 3.100

Product (Å), at 40 kJ/mol:
C 0.473 0.140 0.546
O -0.868 0.068 0.018
C -1.883 0.008 0.879
O -1.495 0.058 2.151
O -3.023 -0.082 0.504
C -4.804 -0.304 3.030
C 1.410 0.121 -0.620
C 2.145 1.250 -0.963
C 3.015 1.234 -2.048
C 3.135 0.071 -2.794
Cl 4.213 0.037 -4.149
C 2.408 -1.070 -2.474
C 1.551 -1.037 -1.384
O -3.768 -0.150 3.640
H 0.637 -0.714 1.202
H 0.585 1.053 1.128
H -4.815 -0.323 1.936
H -5.749 -0.426 3.576
H 2.040 2.156 -0.380
H 3.589 2.108 -2.316
H 2.518 -1.963 -3.071
H 0.977 -1.918 -1.130
H -2.304 -0.002 2.705

Bond lengths, start to saddle to product (Å; atoms in order): O5-C6 1.44, 1.83, 3.10; O14-H23 0.96, 1.27, 1.74; O4-H23 2.22, 1.14, 0.98


COCCOC(=O)OC → C=COC.COC(=O)O

Reactant (Å):
C 0.208 0.525 1.394
O 0.399 1.164 0.123
C 1.609 0.975 -0.423
O 2.514 0.373 0.081
O 1.709 1.542 -1.623
C 0.566 2.221 -2.156
C -0.113 -0.936 1.238
O -1.365 -1.059 0.607
C -1.706 -2.412 0.408
H -0.634 1.047 1.841
H 1.102 0.652 1.999
H -0.275 1.541 -2.250
H 0.879 2.574 -3.131
H 0.289 3.060 -1.524
H 0.670 -1.432 0.654
H -0.135 -1.397 2.234
H -2.677 -2.435 -0.077
H -1.767 -2.947 1.360
H -0.972 -2.914 -0.229

Transition state (Å), 211 kJ/mol above it:
C -0.674 0.500 1.628
O 0.290 1.487 0.198
C 1.007 0.761 -0.538
O 1.396 -0.406 -0.263
O 1.407 1.230 -1.723
C 0.994 2.563 -2.038
C -0.470 -0.871 1.490
O -1.479 -1.568 0.824
C -1.007 -2.785 0.273
H -1.570 0.964 1.248
H -0.119 1.037 2.379
H -0.091 2.632 -2.067
H 1.413 2.769 -3.015
H 1.379 3.266 -1.304
H 0.551 -0.737 0.703
H -0.030 -1.391 2.343
H -1.854 -3.264 -0.205
H -0.618 -3.441 1.056
H -0.220 -2.604 -0.463

Product (Å), at 20 kJ/mol:
C -0.725 -0.035 2.240
O 0.067 2.279 -0.281
C 0.654 1.437 -0.909
O 0.823 0.169 -0.538
O 1.242 1.619 -2.087
C 1.135 2.955 -2.585
C -0.572 -1.330 1.959
O -1.400 -1.984 1.110
C -0.906 -3.239 0.666
H -1.511 0.551 1.789
H -0.061 0.431 2.949
H 0.091 3.231 -2.706
H 1.642 2.946 -3.543
H 1.613 3.652 -1.903
H 0.384 0.072 0.325
H 0.218 -1.929 2.401
H -1.705 -3.699 0.095
H -0.654 -3.878 1.514
H -0.032 -3.108 0.029

Changing bonds at start, saddle and product (Å; atoms numbered as listed): C1-O2 1.44, 1.99, 3.51; C7-H15 1.09, 1.30, 2.36; O4-H15 2.64, 1.33, 0.97